Lowest calculated barriers found (electronic energies, gas phase; reactants and products apart; closed-shell steps only; machine-learned potential)

# C=NC(Cl)=C=NC(C)(N)F

| product | barrier (kcal/mol) | reaction energy (kcal/mol) | kind |
|---|---|---|---|
| CC(N)(F)/N=C1\CN=C1Cl | 28.3 ± 0.7 | -9.2 ± 0.7 | ring closure (ring of 4) |
| C=NC(Cl)C#N.CC(=N)F | 31.0 ± 0.8 | -5.6 ± 0.7 |  |
| C=C(N)F.C=NC(Cl)C#N | 34.1 ± 0.7 | 6.0 ± 0.7 |  |
| C=NC(Cl)=C=N.CC(=N)F | 40.7 ± 0.7 | 15.4 ± 0.7 |  |
| C=NC(Cl)=C=NC(C)=N.F | 43.5 ± 0.7 | 13.7 ± 0.7 | loss of hydrogen fluoride |

# C=C1ON(O)C1=C.O=C=NC(S)S

| product | barrier (kcal/mol) | reaction energy (kcal/mol) | kind |
|---|---|---|---|
| C=C1ON=C1CN(C(=O)O)C(S)S | 39.7 ± 0.9 | -60.8 ± 0.9 |  |

# CO[C@H]1CCC[C@@H](F)O1

| product | barrier (kcal/mol) | reaction energy (kcal/mol) | kind |
|---|---|---|---|
| COC1CCC=CO1.F | 56.4 ± 0.6 | 16.9 ± 0.6 | loss of hydrogen fluoride |
| COCCCCC(=O)F | 74.7 ± 0.6 | -2.4 ± 0.6 |  |
| COC(F)CCCC=O | 79.5 ± 0.6 | 8.5 ± 0.6 |  |
| COC(O)CC/C=C\F | 90.0 ± 0.6 | 20.4 ± 0.6 |  |
| COC(=O)CCCCF | 98.9 ± 2.1 | -7.8 ± 0.6 |  |